Retro-[4+2] cycloaddition, calculated (gas phase, electronic energies; products apart; closed-shell steps only; machine-learned potential, ±0.5 kcal/mol)

(barrier, reaction energy; kcal/mol)
CC1=C=CCCC1>>C=C.C=CC#CC  46  17
CCN1CNN=CC1S>>C=NCC.N=N/C=C/S  54  35
COC1=CNNC(=O)O1>>COC(=O)C=N.N=C=O  33  -27
CC1=NCC[SiH2]C1>>C=NC(=C)C.C=[SiH2]  72  72
CC1=C=CCCC1>>C#CC(=C)C.C=C  47  19
C/C=C\C1=CCCCC1>>C=C.C=CC(=C)/C=C\C  67  46